Addition, calculated (gas phase, electronic energies; relative to separate molecules; closed-shell steps only; machine-learned potential)

barrier, reaction energy in kcal/mol
- CC(=O)NC(C)Cl.O=[O+][O-] → CC(=O)NC(C)(Cl)OOO: 23.0 ± 2.1, -45.6 ± 0.7
- C1=CCC=C1.ClCCC1CO1 → Cl[C@@H](C[C@@H]1CO1)[C@H]1C=CCC1: 55.1 ± 0.8, -20.9 ± 0.8
- C=COC.CC(=O)CC(C)Cl → COCCCC(Cl)CC(C)=O: 98.7 ± 0.9, -18.7 ± 0.8
- C=C(O)C(=C)Cl.N=CC(O)F → C=C(O)[C@@H](Cl)CO[C@@H](F)C=N: 62.2 ± 0.8, -9.1 ± 0.8
- N/C(Br)=C(/O)Cl.O[C@@H]1C[C@@H]1Br → N[C@H](Br)[C@](O)(Cl)[C@]1(Br)C[C@H]1O: 86.4 ± 2.1, -31.0 ± 0.8
- C=C(C)CCCl.C=CO → CC(CCCl)CCC=O: 30.4 ± 0.6, -29.8 ± 0.6
- BO.ClCCc1ccncc1 → OBN1C=CC(CCCl)C=C1: 42.7 ± 0.8, -29.6 ± 0.8
- Br.FC(F)(F)c1ccc(CCCl)cc1 → FC(F)(F)C1(Br)C=CC(CCCl)=CC1: 48.8 ± 1.1, 13.8 ± 1.0
- COC(=O)CCCl.c1ccoc1 → CO/C(=C\CCl)OC1CC=CO1: 54.3 ± 0.8, 23.5 ± 0.8
- C=C(O)C(=C)Cl.N=CC(O)F → C/C(O)=C(/Cl)CC(=N)C(O)F: 37.6 ± 2.1, -32.6 ± 0.8
- C=CC(=C)OC.CC(Cl)P(C)C → CO/C(C)=C/CCP(C)C(C)Cl: 56.2 ± 2.2, -19.0 ± 0.8
- C=CC=C.CC([SiH3])Cl → C=C[C@@H](C)[C@](C)([SiH3])Cl: 46.8 ± 2.1, -21.6 ± 0.6
- C=C/C=C/OC.COCCCl → C/C=C\C(COCCCl)OC: 56.5 ± 0.8, -18.2 ± 0.8
- BO.CC(Cl)Br → [OH2+][BH2-]CC(Cl)Br: 51.1 ± 0.4, 15.3 ± 0.4
- FCSN=S.N=C=C1CN1 → N#CC1(N(S)SCF)CN1: 8.1 ± 0.7, -62.0 ± 0.7